Isomers by computed energy, kJ/mol (electronic energies, gas phase; best shapes found)

CC(=O)CC(=O)N(C)CC(C)C < CC(C)CN(C)C(=O)/C=C\CO < CC(C)CN(C)C(=O)CC1CO1 < [CH2-]/[O+]=C\CC(=O)N(C)CC(C)C
0, 77 ± 4, 115 ± 4, 303 ± 4

C=C(N=O)/C(C)=C\C=O < C=CC(C=O)CC#[N+][O-] < CC1=C(N=O)CC1C=O < CC1=C(N=O)C/C1=C/O < C=C=C(C/C=C/O)N=O
0, 5 ± 3, 25 ± 3, 48 ± 3, 95 ± 3

Cc1ccc(N(C)CC(C)(C)C)o1 < CC#CCC(=O)N(C)CC(C)(C)C < CC1=C=CC(N(C)CC(C)(C)C)O1
0, 59 ± 4, 281 ± 4

C=C1CCC1(C)O ≈ CC1=CCC1(C)O < C[C@]12CC[C@@]1(C)O2 < C=C1OC1(C)CC < CC1=[O+][C-](C)CC1
0, 0, 34 ± 1, 45 ± 1, 120 ± 1

C=CC(C)CC(=O)N(C)C < CN(C)C(=O)CC1CCC1 < C[NH+](C)/C([O-])=C/C1CCC1
0, 17 ± 3, 173 ± 3

O=CC1=CCCS1(=O)=O < C/C=C\C(C=O)=S(=O)=O < O=S1(=O)/C(=C/O)[C@H]2C[C@H]21 < O=CC1=S(=O)(O)CC=C1 < O=CC1=CCC=S1(=O)O < O=S12=CCC=C1C(O)O2
0, 114 ± 3, 136 ± 3, 139 ± 3, 180 ± 3, 282 ± 3